Isomers by computed energy, kcal/mol (gas phase, no zero-point energy; best shapes found; machine-learned potential)

isomer,energy
C1O[SiH2]1,0.0
O=C[SiH3],8.1 ± 0.2
OC=[SiH2],30.9 ± 0.2

---

isomer,energy
C1=NSCS1,0.0
[CH-]1SCN=[S+]1,27.9 ± 0.4
[C-]#[N+]SCS,30.0 ± 0.3
S=CN1CS1,30.4 ± 0.3
C1SN2SC12,41.3 ± 0.4

---

isomer,energy
C=NCC(=C)/C(C)=N/C,0.0
C=[NH+][CH-]C(=C)/C(C)=N/C,18.6 ± 0.6
C=[N+]1CC(=C(C)[N-]C)C1,56.4 ± 0.7

---

isomer,energy
O=Cc1ccc(C(F)(F)F)cc1,0.0
O=C=C1C=CC(C(F)(F)F)C=C1,29.0 ± 0.8
O=CC1(F)C=CC(=C(F)F)C=C1,47.2 ± 0.8

---

isomer,energy
CCC1OBN(CC)C1(C)C,0.0
CC[C@H]1[C@H](C)N(BO)C1(C)C,5.4 ± 0.8
C/C=C/C(C)(C)N(BO)CC,11.1 ± 0.8

---

isomer,energy
CC(=O)NC=O,0.0
CC(=O)/N=C/O,13.9 ± 0.4
CC(=O)OC=N,14.5 ± 0.4
C/C(O)=N\C=O,14.7 ± 0.4
CC(=N)OC=O,17.3 ± 0.4
C=C(O)NC=O,18.2 ± 0.4